Loss of carbon dioxide: 6 computed examples (gas phase, no zero-point energy; products apart; closed-shell steps only; ±0.6 kcal/mol)

(reaction energy, barrier; kcal/mol)
C=C(C)C(F)C(=O)O | C=C(C)CF.O=C=O | -7.7 | 78.0
C/C=C(/CCl)N(C)C(=O)O | CC/C(CCl)=N/C.O=C=O | 0.3 | 35.9
CC(=O)C(=O)OC(=O)C(=O)O | CC(=O)C(=O)OC=O.O=C=O | -10.4 | 74.9
C=C1CC(OC(=O)O)N1 | C=C1CC(O)N1.O=C=O | -3.5 | 45.2
C=C(C)C(F)C(=O)O | CC(C)=CF.O=C=O | -10.1 | 43.0
C/C=C(/CCl)N(C)C(=O)O | C/C=C(/CCl)NC.O=C=O | 2.5 | 42.3